Calculated reactions, lowest barriers found (gas phase, electronic energies; reactants and products apart; closed-shell steps only)

reaction, barrier, reaction energy (kcal/mol)
CCC#CPS >> CCC1=CP1S  51.0 ± 0.4  -3.4 ± 0.4
CCC#CPS >> CC/C=C1\PS1  54.6 ± 0.6  -7.9 ± 0.4
CCC#CPS >> CCC=C=PS  58.8 ± 0.4  -3.6 ± 0.4
CCC#CPS >> CC=C=C=P.S  60.1 ± 0.4  36.8 ± 0.4
CCC#CPS >> CCC(S)=C=P  63.7 ± 2.0  10.5 ± 0.4
CC(C)/C(=C(/Cl)Br)P(S)C[SiH3] >> CC(C)C1=C(Br)[SiH2]CP1S.Cl  57.3 ± 0.8  -20.6 ± 0.8
CC(C)/C(=C(/Cl)Br)P(S)C[SiH3] >> CC(C)[C@@]1([C@@H](Cl)Br)SP1C[SiH3]  58.1 ± 0.8  -7.0 ± 0.8
CC(C)/C(=C(/Cl)Br)P(S)C[SiH3] >> CC(C)[C@@H]1P(S)C[SiH2][C@@]1(Cl)Br  67.0 ± 0.8  -25.3 ± 0.8
C1=CC2(CO2)O1.C[SiH](C)CN >> C/C(=C\C=O)O[Si](C)(C)CN  48.7 ± 0.8  -102.3 ± 0.8
COC1=CC(C)OC1(C)C >> C=C/C=C(/OC)C(C)(C)O  66.8 ± 0.4  13.3 ± 0.4
COC1=CC(C)OC1(C)C >> C.COc1cc(C)oc1C  73.0 ± 0.4  7.6 ± 0.4
COC1=CC(C)OC1(C)C >> COC(CC(C)=O)=C(C)C  78.9 ± 0.4  1.7 ± 0.4
COC1=CC(C)OC1(C)C >> COC1=CCCOC1(C)C  134.0 ± 0.5  1.7 ± 0.4
C=C(O)SOC.C=NCNOC >> CONCNCCC(=O)SOC  11.8 ± 0.8  -36.7 ± 0.8
C=C(O)SOC.C=NCNOC >> CON/C=N/CC(C)(O)SOC  32.7 ± 0.8  -33.8 ± 0.8
C1=C2COC1OC2 >> C=C1CO[C@@H]2O[C@H]12  8.9 ± 2.0  -63.8 ± 2.0
C1=C2COC1OC2 >> C1=CC2(CO1)CO2  15.0 ± 2.0  -62.7 ± 2.0
C1=C2COC1OC2 >> C1O[C@@H]2O[C@@H]3[C@H]1[C@H]23  62.4 ± 2.0  -52.3 ± 2.0